Isomers by computed energy, eV (gas phase, no zero-point energy; best shapes found)

CN1[C]NCCC1=O  0.00
CN[C@@]12C=NC[C@@H]1O2  0.89 ± 0.02
C[C@]12NC[C@H](O1)C2=N  0.99 ± 0.02
C/N=C1/[C]NCCO1  1.80 ± 0.02
CNC#CNCC=O  1.90 ± 0.02
CN[C@@]12[C]NC[C@@H]1O2  2.24 ± 0.02
C/N=C1/C=[NH+]CC1[O-]  2.24 ± 0.03
CNC1=C=NCC1O  2.61 ± 0.02
CNC1=[C-][NH+]=CC1O  2.74 ± 0.02

CC(C)(N)C1=CC(O)CC1  0.00
C=C(CCC=O)C(C)(C)N  0.44 ± 0.03
CC1(C)NC1(C)CCC=O  0.75 ± 0.03

CSC1CCC(=O)OC1=O  0.00
CC1(O)CCC(=S)C(=O)O1  0.53 ± 0.03
CSC(=C=O)CCC(=O)O  0.69 ± 0.03
CSC(=C=O)CC=C(O)O  1.74 ± 0.03

CC1(SS)CCNN1  0.00
C[C@@H]1NNC[C@@H]1SS  0.10 ± 0.02
CC1([S-])CCN[NH+]1S  1.79 ± 0.02

CC(=O)C(C)=C(C)C  0.00
C=C(C=O)C(C)(C)C  0.15 ± 0.01
CC(=C=O)C(C)(C)C  0.24 ± 0.01
CC1(C)CC1(C)C=O  0.41 ± 0.01
CC1=C(O)CC1(C)C  0.61 ± 0.01
CC(C)(C)C1CC1=O  1.06 ± 0.01
CC(C)(C)C1=C(O)C1  1.93 ± 0.01
COC#CC(C)(C)C  1.98 ± 0.01

N/C=C(\Br)CCCCl  0.00
N=CC(Br)CCCCl  0.13 ± 0.02
NC[C@@]1(Br)C[C@@H]1CCl  0.67 ± 0.02

CC(=O)[C@H](C)[C@@H](F)C=O  0.00
C/C(=C(\F)C=O)C(C)O  0.52 ± 0.03
C=C([C@H](C)O)[C@@H](F)C=O  0.73 ± 0.03
C=C[C@](C)(O)[C@@H](F)C=O  0.73 ± 0.03
C[C@@H]1O[C@]1(C)[C@@H](F)C=O  1.05 ± 0.03
C[C@@H]1O[C@]1(C)/C(F)=C\O  1.20 ± 0.03

COc1ccc(C(=O)C(=O)C=O)cc1  0.00
COC1=C[C@@H]2C3=C[C@H]1O[C@H]2C(=O)C3=O  2.33 ± 0.03
COC1=C[C@@H]2O[C@H]3C(=O)C(=O)C2=C[C@@H]13  3.27 ± 0.02

C=C/N=C/OC  0.00
C=C=NCOC  0.84 ± 0.02
[C]1CCOCN1  1.26 ± 0.02
C#CNCOC  1.42 ± 0.02

NO/C=C/N=C(\Br)C=O  0.00
NO/C=C\N=C(\Br)C=O  0.37 ± 0.03
NO[C@@H]1C=N[C@@]1(Br)C=O  0.69 ± 0.03
O=C[C@]1(Br)N[C@H]2NO[C@H]21  0.90 ± 0.03
[NH3+]OC1=C[N-]C1(Br)C=O  3.13 ± 0.03